Computed activation energies (gas phase, no zero-point energy; relative to separate molecules; ±0.05 eV)

Reactions of [N-]=[N+]=NC(=O)CCCO.c1ccncc1

| product | barrier (eV) |
|---|---|
| O=C(CCCO)N1N=N[C@H]2C=CC=N[C@H]21 | 1.59 |